Calculated barriers (electronic energies, gas phase; closed-shell steps only; from a machine-learned potential, ±0.5 kcal/mol)

Reactions of CC(N)CN=O

| product | barrier (kcal/mol) |
|---|---|
| C=NO.CC=N | 30.5 |
| CC(=N)CNO | 36.8 |
| C=CN.C=NO | 41.4 |
| CC(N)/C=N/O | 62.1 |
| CC(N)/C=N\O | 64.7 |
| CN([O-])CC=[NH2+] | 65.8 |

Reactions of CO/C(CP(C)O)=C(/Cl)CN

| product | barrier (kcal/mol) |
|---|---|
| COC(/C=P/C)=C(/Cl)CN.O | 61.2 |
| CO.CP(O)C=C=C(Cl)CN | 72.9 |
| C.CO/C(CP=O)=C(/Cl)CN | 73.8 |
| C=N.CO/C(=C/Cl)CP(C)O | 86.4 |